Loss of hydrogen fluoride, calculated (gas phase, electronic energies; products apart; closed-shell steps only; from a machine-learned potential, ±0.02 eV)

reaction energy in eV
C[C@@]1(F)[C@H](F)[C@H]1Cl → C=C1[C@H](F)[C@H]1Cl.F: 1.01
CCC(N)(N)CF → F.NC1(N)CCC1: 0.71
CC1(F)C(=N)CCC1=S → C=C1C(=N)CCC1=S.F: 0.38
CSC1=C(CF)N1 → C=C1N=C1SC.F: -0.78
CCC[C@@H](Cl)[C@@H](C)F → C/C=C(/Cl)CCC.F: 0.62
C[C@@H]1S[C@H](F)CCN1C → CC1SC=CCN1C.F: 0.43